Calculated barriers (electronic energies, gas phase; relative to separate molecules; closed-shell steps only; from a machine-learned potential)

Reactions of FCc1cc[nH]n1
→ FCc1ccn[nH]1: barrier 2.22 ± 0.02 eV  ([1,5] hydrogen shift)
→ FCC1=CCN=N1: barrier 2.36 ± 0.02 eV  ([1,5] hydrogen shift)
→ F/C=C1\C=CNN1: barrier 3.69 ± 0.02 eV  ([1,3] hydrogen shift)
→ FCC1=N[NH2+][C-]=C1: barrier 3.87 ± 0.02 eV  ([1,2] hydrogen shift)

Reactions of C=C1C[C@H](C)[C@](F)(Cl)O1
→ C=C(Cl)CC(C)C(=O)F: barrier 2.63 ± 0.03 eV
→ C=C1CC(C)=C(Cl)O1.F: barrier 2.65 ± 0.03 eV  (loss of hydrogen fluoride)
→ C#CC[C@H](C)[C@](O)(F)Cl: barrier 3.51 ± 0.03 eV
→ C=C=C[C@H](C)[C@](O)(F)Cl: barrier 3.97 ± 0.03 eV
→ C=C(O)C/C(C)=C(/F)Cl: barrier 4.21 ± 0.03 eV

Reactions of C=NC(=O)O.NCC(O)[SiH3]
→ C/N=C(/O)O[SiH2]C(O)CN: barrier 0.70 ± 0.03 eV  (addition)
→ NCC(O)([SiH3])CN=C(O)O: barrier 1.85 ± 0.03 eV  (addition)
→ C=NC(=O)O[SiH2]C(O)CN.[H][H]: barrier 1.86 ± 0.03 eV
→ C=NC(O)(O)NCC(O)[SiH3]: barrier 1.89 ± 0.03 eV  (addition)

Reactions of C1=NCN=CC1.N=C1OC(=O)C1=O
→ N=C1OC(=O)[C@]1(O)[C@@H]1CC=NC=N1: barrier 1.25 ± 0.04 eV  (addition)

Reactions of C#Cc1cc(C2CC2)n[nH]1
→ C#Cc1cc(C2CC2)[nH]n1: barrier 2.22 ± 0.03 eV  ([1,5] hydrogen shift)
→ C#Cc1cc(CC=C)n[nH]1: barrier 2.81 ± 0.09 eV

Reactions of CC/C(N)=C(/C)COO
→ C=C(C)/C(N)=C\C.OO: barrier 2.33 ± 0.03 eV

Reactions of C=C=C(O)C(C)(C=N)C=O
→ C#C[C@]1(O)[C@@H](O)[C@@]1(C)C=N: barrier 3.01 ± 0.03 eV

Reactions of CC1=C2C(=O)C2CC1
→ C=C1CCC2C(O)=C12: barrier 1.35 ± 0.02 eV  ([1,5] hydrogen shift)
→ CC1=CC(=C=O)CC1: barrier 1.92 ± 0.01 eV
→ CC1=C=C(C=O)CC1: barrier 2.52 ± 0.01 eV

Reactions of C[C@H]1CCCN2OC[C@@H]12
→ C=O.CC1C=NCCC1: barrier 1.67 ± 0.09 eV  (retro-[2+2] cycloaddition)
→ CC1CCCN2[OH+]C[C-]12: barrier 3.98 ± 0.03 eV  (hydrogen shift)

Reactions of C=C(C)c1ccn[nH]1
→ C=C(C)c1cc[nH]n1: barrier 2.18 ± 0.02 eV  ([1,5] hydrogen shift)
→ CC(C)=C1C=CN=N1: barrier 2.43 ± 0.03 eV  (hydrogen shift)
→ C=C(C)c1c[c-][nH+][nH]1: barrier 3.58 ± 0.02 eV  ([1,2] hydrogen shift)
→ C=C(C)C(=N)C=C=N: barrier 3.99 ± 0.03 eV

Reactions of CC(Cl)(CSN)OC(=N)NO
→ C/C(Cl)=C\SN.NC(=O)NO: barrier 2.02 ± 0.03 eV
→ C=C(Cl)CSN.NC(=O)NO: barrier 2.23 ± 0.03 eV
→ CC(Cl)(CSN)OC#N.NO: barrier 2.97 ± 0.03 eV

Reactions of [SiH3]c1ccn[nH]1
→ [SiH3]c1cc[nH]n1: barrier 2.23 ± 0.02 eV  ([1,5] hydrogen shift)
→ [SiH3]C1C=CN=N1: barrier 2.34 ± 0.02 eV  ([1,5] hydrogen shift)
→ N=C([SiH3])C1C=N1: barrier 3.64 ± 0.09 eV  ([1,3] shift of a group)
→ N=C=CC(=N)[SiH3]: barrier 4.02 ± 0.02 eV